Computed reactions, easiest found (electronic energies, gas phase; relative to separate molecules; products apart, ions in contact; closed-shell steps only; machine-learned potential, ±0.03 eV)

Reactant: C/C=N/CC=O.N=CON
Product: C[C@@H](/N=C/C=O)[C@@H](N)ON
Reaction energy: -0.69 eV
Barrier: 1.27 eV

Reactant: C/C=N/CC=O.N=CON
Product: C=CN(CC=O)C(N)ON
Reaction energy: -0.39 eV
Barrier: 1.61 eV

Reactant: C/C=N/CC=O.N=CON
Product: CC(/N=C/C=O)NCON
Reaction energy: -0.37 eV
Barrier: 1.76 eV


Reactant: CNCC(O)Cl
Product: CNCC=O.Cl
Reaction energy: 0.67 eV
Barrier: 1.66 eV

Reactant: CNCC(O)Cl
Product: CN/C=C/O.Cl
Reaction energy: 1.00 eV
Barrier: 2.19 eV

Reactant: CNCC(O)Cl
Product: C[NH2+]C[C]O.[Cl-]
Reaction energy: 2.37 eV
Barrier: 2.89 eV

Reactant: CNCC(O)Cl
Product: CN/C=C/Cl.O
Reaction energy: 0.79 eV
Barrier: 3.69 eV

Reactant: CNCC(O)Cl
Product: CNCC(=O)Cl.[H][H]
Reaction energy: 0.95 eV
Barrier: 3.95 eV

Reactant: CNCC(O)Cl
Product: CNC.O=CCl
Reaction energy: 0.75 eV
Barrier: 4.04 eV


Reactant: C/C=C1\CNC=C=C1C
Product: C=CC12CNCC1=C2C
Reaction energy: 0.54 eV
Barrier: 2.23 eV

Reactant: C/C=C1\CNC=C=C1C
Product: C#CC(C)=C=CC.C=N
Reaction energy: 1.15 eV
Barrier: 2.24 eV

Reactant: C/C=C1\CNC=C=C1C
Product: CCC12CN=CC1=C2C
Reaction energy: 0.26 eV
Barrier: 3.11 eV

Reactant: C/C=C1\CNC=C=C1C
Product: C/C=C1\CN=CC=C1C
Reaction energy: -2.09 eV
Barrier: 3.42 eV


Reactant: COC(C)(Br)C(=O)CO
Product: Br.C=C(OC)C(=O)CO
Reaction energy: 0.79 eV
Barrier: 1.64 eV

Reactant: COC(C)(Br)C(=O)CO
Product: C/C(Br)=C(\O)CO.C=O
Reaction energy: 1.06 eV
Barrier: 2.86 eV

Reactant: COC(C)(Br)C(=O)CO
Product: COC(CBr)C(=O)CO
Reaction energy: 0.27 eV
Barrier: 3.08 eV

Reactant: COC(C)(Br)C(=O)CO
Product: C=C(Br)C(=O)CO.CO
Reaction energy: 0.97 eV
Barrier: 3.36 eV

Reactant: COC(C)(Br)C(=O)CO
Product: C=O.COC(C)(Br)C=O
Reaction energy: 1.11 eV
Barrier: 4.65 eV


Reactant: C=CCPC=C.CCO[SiH2]O
Product: C=CPCC(C)O[SiH2]OCC
Reaction energy: -0.65 eV
Barrier: 2.11 eV

Reactant: C=CCPC=C.CCO[SiH2]O
Product: C=CCPCCO[SiH2]OCC
Reaction energy: -0.53 eV
Barrier: 2.32 eV

Reactant: C=CCPC=C.CCO[SiH2]O
Product: C=CPCCCO[SiH2]OCC
Reaction energy: -0.50 eV
Barrier: 2.50 eV

Reactant: C=CCPC=C.CCO[SiH2]O
Product: CCO[Si@@H](O)C[C@H]1PC[C@@H]1C
Reaction energy: -1.74 eV
Barrier: 2.67 eV


Reactant: CNC#CCO
Product: C=C=C=NC.O
Reaction energy: 0.47 eV
Barrier: 2.70 eV

Reactant: CNC#CCO
Product: C=C=C(O)NC
Reaction energy: -0.35 eV
Barrier: 2.76 eV

Reactant: CNC#CCO
Product: CN[C]C1CO1
Reaction energy: 1.11 eV
Barrier: 2.86 eV

Reactant: CNC#CCO
Product: C#CNC.C=O
Reaction energy: 0.88 eV
Barrier: 2.86 eV

Reactant: CNC#CCO
Product: CN/C=C1\CO1
Reaction energy: 0.25 eV
Barrier: 3.46 eV


Reactant: C=C(C)[C@@](C)(Br)[C@@H](F)CC
Product: Br.C=C(C)/C(C)=C(\F)CC
Reaction energy: 0.83 eV
Barrier: 2.12 eV

Reactant: C=C(C)[C@@](C)(Br)[C@@H](F)CC
Product: Br.C=C(C)C(=C)C(F)CC
Reaction energy: 0.88 eV
Barrier: 2.26 eV

Reactant: C=C(C)[C@@](C)(Br)[C@@H](F)CC
Product: C=C(C)C(C)(Br)/C=C/C.F
Reaction energy: 0.59 eV
Barrier: 2.65 eV


Reactant: C=C(F)/N=C(\Br)CC
Product: CCC1(Br)CC(F)=N1
Reaction energy: 0.06 eV
Barrier: 1.87 eV

Reactant: C=C(F)/N=C(\Br)CC
Product: C=C(F)N/C(Br)=C\C
Reaction energy: 0.32 eV
Barrier: 3.18 eV